Computed reactions, easiest found (gas phase, electronic energies; products apart; ±3 kJ/mol)

CC(C)(Cl)OC1=CC1O

| product | reaction energy (kJ/mol) | barrier (kJ/mol) | kind |
|---|---|---|---|
| CC(C)(Cl)O[C]/C=C\O | -5 | 120 | ring opening |
| C=C(C=O)OC(C)(C)Cl | -161 | 144 |  |
| C=C(C)OC1=CC1O.Cl | 87 | 157 | loss of hydrogen chloride |
| C#CC=O.CC(C)=O.Cl | 12 | 183 |  |
| C=C(C)Cl.O=C1CC1O | 31 | 225 |  |